Calculated reactions and barriers (gas phase, no zero-point energy; reactants and products apart; closed-shell steps only; machine-learned potential)

CC1=C(C)[O:2][CH:1](C)S1>>CC(/[S+]=[CH:1]\C)=C(\C)[O-:2]
broken C1-O2
energy change 126 ± 2 kJ/mol, activation energy 161 ± 2 kJ/mol

CC1=C(C)[S:1][CH:2]([CH3:3])O1>>C/C(O[CH:2]=[CH2:3])=C(\C)[SH:1]
broken S1-C2, C3-H4; formed S1-H4
energy change 94 ± 2 kJ/mol, activation energy 209 ± 2 kJ/mol

CC1=[C:1](C)O[CH:3]([CH3:4])[S:2]1>>CC([CH:1](C)O[CH:3]=[CH2:4])=[S:2]
broken S2-C3, C4-H5; formed C1-H5
energy change 89 ± 2 kJ/mol, activation energy 301 ± 9 kJ/mol

CC1=[C:1](C)S[CH:2]([CH3:3])[O:4]1>>CC([CH:1](C)S[CH:2]=[CH2:3])=[O:4]
broken C2-O4, C3-H5; formed C1-H5
energy change 20 ± 2 kJ/mol, activation energy 305 ± 2 kJ/mol

NOC1(F)[C:2](=[CH2:1])[O:3]1>>NOC(F)([C:2]#[CH:1])[OH:3]
broken C1-H4, C2-O3; formed O3-H4
energy change -43 ± 2 kJ/mol, activation energy 271 ± 2 kJ/mol

COC1=C(ON)C(=[O:1])[NH:2]C1>>COC1=C(ON)C([OH:1])=[N:2]C1
broken N2-H3; formed O1-H3
energy change 55 ± 3 kJ/mol, activation energy 245 ± 3 kJ/mol

CO[C:1]1=C(ON)C(=O)N[CH2:2]1>>CO[CH:1]1C(ON)=C([O-])[NH+]=[CH:2]1
broken C2-H3; formed C1-H3
energy change 200 ± 3 kJ/mol, activation energy 246 ± 3 kJ/mol

NO[C:3]1=C([O:2][CH3:1])CNC1=O>>NO[C:3]1([CH3:1])C(=O)NCC1=[O:2]
broken C1-O2; formed C1-C3
energy change -83 ± 3 kJ/mol, activation energy 248 ± 9 kJ/mol

COC1=C(O[NH2:1])[C:2](=[O:3])NC1>>COC1=C2O[NH:1][C:2]2([OH:3])NC1
broken N1-H4; formed N1-C2, O3-H4
energy change 204 ± 3 kJ/mol, activation energy 255 ± 3 kJ/mol

COC1=[C:1](ON)[C:2](=O)[NH:3]C1>>CO/C(C[N:3]=[C:2]=O)=[CH:1]\ON
broken C1-C2, N3-H4; formed C1-H4
energy change 71 ± 3 kJ/mol, activation energy 363 ± 3 kJ/mol

COC(=O)[C:2](C)([NH:1]OC)[F:3]>>COC(=O)/[C:2](C)=[N:1]\OC.[FH:3]
broken N1-H4, C2-F3; formed F3-H4
energy change 20 ± 3 kJ/mol, activation energy 217 ± 3 kJ/mol

CO[C:2](C(C)(F)NO[CH3:1])=[O:3]>>CO[C@@:2]1([OH:3])[C@](C)(F)NO[CH2:1]1
broken C1-H4; formed C1-C2, O3-H4
energy change 25 ± 3 kJ/mol, activation energy 355 ± 3 kJ/mol

C1=C[C@@:2]23S[C@@:1]12[O:4][CH2:3]3>>C1=C[C:2](=[CH2:3])S[C:1]1=[O:4]
broken C1-C2, C3-O4
energy change -412 ± 2 kJ/mol, activation energy 108 ± 2 kJ/mol

O1[C@@:3]23S[C@@:4]2([CH:1]=[CH:2]3)[CH2:5]1>>O1[C:3]2=[S+][C-:4]3[C@H:1]([CH2:2]2)[C@H:5]13
broken C3-C4, C5-H6; formed C1-C5, C2-H6
energy change 71 ± 2 kJ/mol, activation energy 357 ± 9 kJ/mol

C[C:1]1(Br)[CH2:2][O:3][C:4]1=O>>C[C:1](Br)=[CH2:2].O=[C:4]=[O:3]
broken C1-C4, C2-O3
energy change -67 ± 2 kJ/mol, activation energy 184 ± 2 kJ/mol

C[C:1]1([Br:2])C(=O)[O:4][CH2:3]1>>C[C:1]1([CH2:3][Br:2])C(=O)[O:4]1
broken C1-Br2, C3-O4; formed C1-O4, Br2-C3
energy change 59 ± 2 kJ/mol, activation energy 230 ± 2 kJ/mol

C[C:1]1(Br)[CH2:2][O:3][C:4]1=O>>C[C:1](Br)=[C:4]=O.[CH2:2]=[O:3]
broken C1-C2, O3-C4
energy change 171 ± 2 kJ/mol, activation energy 255 ± 2 kJ/mol

C[C:1]1([Br:2])C[O:3][C:4]1=O>>C[C:1]1([C:4](=O)[Br:2])C[O:3]1
broken C1-Br2, O3-C4; formed C1-O3, Br2-C4
energy change 73 ± 2 kJ/mol, activation energy 263 ± 2 kJ/mol

O=C1OC[C:2]1([CH3:1])[Br:3]>>O=C1OC[C:2]1=[CH2:1].[BrH:3]
broken C1-H4, C2-Br3; formed Br3-H4
energy change 93 ± 2 kJ/mol, activation energy 263 ± 2 kJ/mol

C[BH2-:4][O+:2]1[CH2:1][CH:3]1c1ccc(C(F)(F)F)cc1>>C[BH:4][OH:2].FC(F)(F)c1ccc([CH:3]=[CH2:1])cc1
broken C1-O2, O2-C3, B4-H5; formed O2-H5
energy change -222 ± 4 kJ/mol, activation energy 176 ± 5 kJ/mol

BrCC[C:4]#C[NH2:3].CCN1SNN2[CH:1]=[C:2]12>>CCN1SNN2[CH2:1][C:2]12[C:4](=C=[NH:3])CCBr
broken N3-H5; formed C1-H5, C2-C4
energy change -329 ± 4 kJ/mol, activation energy 54 ± 4 kJ/mol

C/C(=[CH:1]/C)[P:2](C)[C:3](=O)[SiH3]>>C/C([CH:1](C)[C:3](=O)[SiH3])=[P:2]\C
broken P2-C3; formed C1-C3
energy change 12 ± 3 kJ/mol, activation energy 159 ± 3 kJ/mol

CP(/[C:2](C)=C\[CH3:1])[C:3]([SiH3])=[O:4]>>CP1[C@@:2](C)(C=[CH2:1])[C@@:3]1([SiH3])[OH:4]
broken C1-H5; formed C2-C3, O4-H5
energy change 60 ± 3 kJ/mol, activation energy 170 ± 3 kJ/mol

C/C=C(/C)P(C)C(=[O:1])[SiH3:2]>>C/C=C(/C)P(C)C([OH:1])=[SiH2:2]
broken Si2-H3; formed O1-H3
energy change 108 ± 3 kJ/mol, activation energy 242 ± 3 kJ/mol

C/C=C/C(=[CH:1]\Br)[S:2][CH:3](C)[CH3:4]>>C/C=C/C([CH2:1]Br)=[S:2].C[CH:3]=[CH2:4]
broken S2-C3, C4-H5; formed C1-H5
energy change 92 ± 3 kJ/mol, activation energy 198 ± 3 kJ/mol

CC/C([O:1][CH2:2][CH2:3]O)=[C:4](/O)F>>CCC(=[O:1])[CH:4](O)F.O[CH:3]=[CH2:2]
broken O1-C2, C3-H5; formed C4-H5
energy change -12 ± 3 kJ/mol, activation energy 216 ± 3 kJ/mol

CC/C(OCCO)=[C:1](/[OH:2])[F:3]>>CCC(OCCO)=[C:1]=[O:2].[FH:3]
broken C1-F3, O2-H4; formed F3-H4
energy change 88 ± 3 kJ/mol, activation energy 244 ± 3 kJ/mol

CC/C(O[CH2:1][CH2:2][OH:3])=C(/O)F>>CC/C(O[CH:1]=[CH2:2])=C(/O)F.[OH2:3]
broken C1-H4, C2-O3; formed O3-H4
energy change 65 ± 3 kJ/mol, activation energy 335 ± 3 kJ/mol

CC/C(O[CH2:1][CH2:2][OH:3])=C(/O)F>>CC/C(O[CH3:1])=C(/O)F.[CH2:2]=[O:3]
broken C1-C2, O3-H4; formed C1-H4
energy change 98 ± 3 kJ/mol, activation energy 439 ± 3 kJ/mol

C=[C:1]=C(C#CC)[S:2][CH2:3]C=[CH2:4]>>C=[C:1](C(C#CC)=[S:2])[CH2:4]C=[CH2:3]
broken S2-C3; formed C1-C4
energy change -87 ± 3 kJ/mol, activation energy 109 ± 3 kJ/mol

C=[C:1]=C(C#CC)[S:2][CH2:3][CH:4]=C>>C=[C:4]=[CH2:3].C=[CH:1]C(C#CC)=[S:2]
broken S2-C3, C4-H5; formed C1-H5
energy change 64 ± 3 kJ/mol, activation energy 226 ± 3 kJ/mol